Calculated reactions, lowest barriers found (gas phase, electronic energies; products in contact; from a machine-learned potential, ±0.9 kcal/mol)

Reactant: O=C(/C=C(\[O-])CCCl)CC(F)(F)F
Product: C=C.O=C(/C=C(\[O-])Cl)CC(F)(F)F
Barrier: 45 kcal/mol
Reaction energy: 13 kcal/mol

Reactant: O=C(/C=C(\[O-])CCCl)CC(F)(F)F
Product: C=C/C(O)=C/C(=O)CC(F)(F)F.[Cl-]
Barrier: 53 kcal/mol
Reaction energy: 12 kcal/mol

Reactant: O=C(/C=C(\[O-])CCCl)CC(F)(F)F
Product: O=C(C[CH-]Cl)CC(=O)CC(F)(F)F
Barrier: 56 kcal/mol
Reaction energy: 50 kcal/mol

Reactant: O=C(/C=C(\[O-])CCCl)CC(F)(F)F
Product: C=CC(=O)CC(=O)CC(F)(F)F.[Cl-]
Barrier: 68 kcal/mol
Reaction energy: 9 kcal/mol

Reactant: O=C(/C=C(\[O-])CCCl)CC(F)(F)F
Product: O=C(CCCl)C/C([O-])=C\C(F)(F)F
Barrier: 71 kcal/mol
Reaction energy: 12 kcal/mol